Computed activation energies (gas phase, electronic energies; relative to separate molecules; closed-shell steps only)

C=C(O[NH2:1])C(C)=[C:2]=O>>C=C1O[NH2+:1][C:2]([O-])=C1C
formed N1–C2
activation energy 2 ± 2 kJ/mol

CC(C(ON)=[CH2:1])=[C:2]=O>>CC1=C(ON)[CH2:1][C:2]1=O
formed C1–C2
activation energy 98 ± 2 kJ/mol

C=C(O[NH2:1])[C:2](C)=[C:3]=O>>C=C1O[NH:1][C:3](=O)[CH:2]1C
broken N1–H4; formed N1–C3, C2–H4
activation energy 196 ± 2 kJ/mol

NOC(C([CH3:2])=[C:3]=O)=[CH2:1]>>NO/C(=C1/[CH2:2][C:3]1=O)[CH3:1]
broken C2–H4; formed C1–H4, C2–C3
activation energy 278 ± 2 kJ/mol

* * *

C1[C@@H]2ON=[CH:1][C@H]12.NC(PF)=[CH2:2]>>[NH2+]=C(PF)[CH2:2][C@H:1]1[N-]O[C@H]2C[C@H]21
formed C1–C2
activation energy 112 ± 3 kJ/mol

C1[C@@H]2O[N:2]=[CH:1][C@H]12.C=C(N)[PH:3]F>>C=C(N)[P:3](F)[C@H:1]1[C@@H]2C[C@@H]2O[NH:2]1
broken P3–H4; formed C1–P3, N2–H4
activation energy 149 ± 3 kJ/mol

C1[C@@H]2O[N:2]=[CH:1][C@H]12.C=C(N)[PH:3]F>>C=C(N)[P:3](F)[N:2]1O[C@H]2C[C@H]2[CH2:1]1
broken P3–H4; formed C1–H4, N2–P3
activation energy 167 ± 3 kJ/mol

C1[C@@H]2O[N:2]=[CH:1][C@H]12.FPC(=[CH2:3])[NH2:4]>>FPC([CH2:3][N:2]1O[C@H]2C[C@H]2[CH2:1]1)=[NH:4]
broken N4–H5; formed C1–H5, N2–C3
activation energy 181 ± 3 kJ/mol

* * *

CO[N:1]([O:2]C)[CH:3](C)C>>CO[N:1]=[C:3](C)C.C[OH:2]
broken N1–O2, C3–H4; formed O2–H4
activation energy 206 ± 2 kJ/mol

CC(C)[N:2]([O:1]C)[O:3][CH3:4]>>CC(C)[N:2]=[O:3].C[O:1][CH3:4]
broken O1–N2, O3–C4; formed O1–C4
activation energy 319 ± 2 kJ/mol

CO[N:2]([O:1]C)[CH:3](C)[CH3:4]>>CO[N:2]([CH:3](C)[O:1]C)[CH3:4]
broken O1–N2, C3–C4; formed O1–C3, N2–C4
activation energy 353 ± 2 kJ/mol

* * *

CC(CO)(CC(N)N)C(=[CH2:1])[SH:2]>>CC(CO)(CC(N)N)C([CH3:1])=[S:2]
broken S2–H3; formed C1–H3
activation energy 235 ± 3 kJ/mol

CC(CC(N)N)(C[OH:3])[C:2](S)=[CH2:1]>>C[C@]1(CC(N)N)C[O:3][CH2:1][C@H:2]1S
broken O3–H4; formed C1–O3, C2–H4
activation energy 300 ± 3 kJ/mol

CC(CO)(CC(N)N)[C:2](=[CH2:1])[SH:3]>>CC(CO)(CC(N)N)[C:2]#[CH:1].[SH2:3]
broken C1–H4, C2–S3; formed S3–H4
activation energy 345 ± 3 kJ/mol

C=C(S)[C:1](CC(N)N)([CH3:2])[CH2:3][OH:4]>>C=C(S)[C:1](CC(N)N)([CH2:3][CH3:2])[OH:4]
broken C1–C2, C3–O4; formed C1–O4, C2–C3
activation energy 420 ± 3 kJ/mol

* * *

CCC/[CH:2]=C/N=[CH:1]\C>>CCC[C@@H:2]1C=N[C@@H:1]1C
formed C1–C2
activation energy 180 ± 2 kJ/mol

CCC/[CH:2]=C/N=C\[CH3:1]>>CCC[CH2:2]/C=N/C=[CH2:1]
broken C1–H3; formed C2–H3
activation energy 262 ± 2 kJ/mol

CCC/C=C/[N:2]=[CH:1]\C>>CCC/C=C/[NH:2][C:1]C
broken C1–H3; formed N2–H3
activation energy 343 ± 2 kJ/mol

* * *

BrC1=C=[N:3][N:2]=C1.CNSC[NH2:1]>>CNSC[NH2+:1]/[N:2]=C/[C-](Br)C#[N:3]
broken N2–N3; formed N1–N2
activation energy 6 ± 3 kJ/mol

* * *

CCCC[C@@H](CC)[C@H:1]([OH:2])[SiH3:3]>>CCCCC(CC)[CH2:1][SiH2:3][OH:2]
broken C1–O2, Si3–H4; formed C1–H4, O2–Si3
activation energy 225 ± 3 kJ/mol

CCCC[C@@H:1](CC)[C@@H:2]([SiH3])[OH:3]>>CCCC/[C:1](CC)=[CH:2]\[SiH3].[OH2:3]
broken C1–H4, C2–O3; formed O3–H4
activation energy 282 ± 3 kJ/mol

CCCC[C@@H:1](CC)[C@@H:2]([SiH3])[OH:3]>>CCCC[CH2:1]CC.[SiH3][CH:2]=[O:3]
broken C1–C2, O3–H4; formed C1–H4
activation energy 383 ± 3 kJ/mol

* * *

N#CC1=N[CH2:1][NH:2][CH2:3][C:4]1=O>>N#CC(N=[CH2:1])=[C:4]=O.[NH:2]=[CH2:3]
broken C1–N2, C3–C4
activation energy 248 ± 3 kJ/mol

N#CC1=N[CH2:1]NCC1=[O:2]>>N#CC1=C([OH:2])CN[CH:1]=N1
broken C1–H3; formed O2–H3
activation energy 283 ± 3 kJ/mol

N#CC1=N[CH2:1][NH:2][CH2:3]C1=[O:4]>>N#C/C(=N/[CH:1]=[NH:2])C(=[CH2:3])[OH:4]
broken C1–H5, N2–C3; formed O4–H5
activation energy 361 ± 3 kJ/mol

N#CC1=NC[NH:1][CH2:2][C:3]1=O>>N#C/C(=N/C[N:1]=[CH2:2])[CH:3]=O
broken N1–H4, C2–C3; formed C3–H4
activation energy 370 ± 9 kJ/mol

* * *

C=C=[C:1]1C(N)=C[CH:2]1C>>C=C=[C:1]=C(N)/C=[CH:2]/C
broken C1–C2
activation energy 142 ± 2 kJ/mol

CC1C=[C:3]([NH2:4])[C:2]1=C=[CH2:1]>>CC(C=[C:3]=[NH:4])[C:2]#C[CH3:1]
broken C2–C3, N4–H5; formed C1–H5
activation energy 208 ± 2 kJ/mol

NC1=C[CH:3]([CH3:4])[C:2]1=C=[CH2:1]>>N/C(=C/[CH:3]=[CH2:4])[C:2]#C[CH3:1]
broken C2–C3, C4–H5; formed C1–H5
activation energy 214 ± 2 kJ/mol

C=[C:1]=C1C(N)=C[CH:2]1C>>C=[CH:1]C1=[C:2](C)C=C1N
broken C2–H3; formed C1–H3
activation energy 318 ± 2 kJ/mol

C=C=[C:1]1C(C)C=[C:2]1[NH2:3]>>C=C=[CH:1]C(C)C=[C:2]=[NH:3]
broken C1–C2, N3–H4; formed C1–H4
activation energy 392 ± 2 kJ/mol

* * *

C/[CH:1]=C(/C[C:3](C)=[S:4])[OH:2]>>C[C@H:1]1C(=[O:2])C[C@@:3]1(C)[SH:4]
broken O2–H5; formed C1–C3, S4–H5
activation energy 150 ± 2 kJ/mol

C/C=C(\O)CC([CH3:1])=[S:2]>>C/C=C(\O)CC(=[CH2:1])[SH:2]
broken C1–H3; formed S2–H3
activation energy 258 ± 2 kJ/mol

C/C=[C:1](\[OH:2])[CH2:3]C(C)=S>>CC(=S)[CH3:3].CC=[C:1]=[O:2]
broken C1–C3, O2–H4; formed C3–H4
activation energy 378 ± 2 kJ/mol

* * *

CB/[CH:1]=N/C(C)=[CH:2]/C>>CB[C@H:1]1N=C(C)[C@@H:2]1C
formed C1–C2
activation energy 137 ± 2 kJ/mol

CC(/N=C/[BH:1]C)=[CH:2]\C>>C/C(=N/C=[B:1]/C)[CH2:2]C
broken B1–H3; formed C2–H3
activation energy 265 ± 2 kJ/mol

* * *

C/C(=C/[N:2](C)[OH:3])C(C(C)O)=[CH2:1]>>CC(/C=[N:2]/C)=C(\C(C)O)[CH2:1][OH:3]
broken N2–O3; formed C1–O3
activation energy 180 ± 9 kJ/mol

C/C(=C/[N:2](O)[CH3:3])C(C(C)O)=[CH2:1]>>CC(/C=[N:2]/O)=C(\C(C)O)[CH2:1][CH3:3]
broken N2–C3; formed C1–C3
activation energy 246 ± 3 kJ/mol

C=C(/C(C)=C\N(C)O)[CH:1]([CH3:2])[OH:3]>>C=C(/C(C)=C\N(C)O)[CH:1]=[O:3].[CH4:2]
broken C1–C2, O3–H4; formed C2–H4
activation energy 383 ± 3 kJ/mol